Easiest reactions found, calculated (gas phase, electronic energies; products apart; from a machine-learned potential, ±0.6 kcal/mol)

**C=C1CCCOC1NC**
* C=C(/C=N/C)CCCO, barrier 52.0 kcal/mol, ΔE = 2.1 kcal/mol
* CN/C=C(/C)CCC=O, barrier 53.7 kcal/mol, ΔE = -0.1 kcal/mol
* C=N.CC1=COCCC1, barrier 57.7 kcal/mol, ΔE = 16.6 kcal/mol
* C=CCC(=C)C(O)NC, barrier 82.5 kcal/mol, ΔE = 13.7 kcal/mol
* C=CCCCO/C=N/C, barrier 101.3 kcal/mol, ΔE = 8.3 kcal/mol